Isomers by computed energy, kcal/mol (gas phase, electronic energies; best shapes found; from a machine-learned potential)

CCC1=C(C)CSC1P < CC/C(C=P)=C(\C)CS < C=C(C)/C(CC)=C(/P)S < C=C(C)C(CC)C(P)=S < CC/C(=C\P)C(C)C=S
0.0, 15.7 ± 0.6, 18.0 ± 0.6, 19.0 ± 0.6, 20.9 ± 0.6

---

C=C1OBC=C1Cl < O=C1CBC=C1Cl < O=C=CB/C=C/Cl < OC1=CBC=C1Cl < C=B/C=C(/Cl)C=O < OC1=C(Cl)C=BC1
0.0, 21.9 ± 0.5, 27.7 ± 0.5, 36.9 ± 0.5, 62.7 ± 0.5, 73.9 ± 0.5

---

CC(=O)C(C)CF < C/C=C(/C)OCF < C[C@@H](F)[C@@]1(C)CO1
0.0, 16.5 ± 0.5, 22.4 ± 0.5

---

C=C/C=C\C(C)=O < C=C(C)/C=C\C=O < CC1=C[C@@H]2O[C@@H]2C1 < CC1=C[C@H]2C[C@H]2O1 < C[C@@]12C=C[C@@H](C1)O2
0.0, 5.8 ± 0.3, 10.8 ± 0.3, 11.2 ± 0.3, 31.5 ± 0.3